Calculated reaction energies (gas phase, electronic energies; products apart, ions in contact; closed-shell steps only)

reactant: C([CH2:1][CH:3]1CC[CH2:4]1)=[NH2+:2]
product: C(=[CH2:1])[NH3+:2].C1C[CH:4]=[CH:3]1
bonds: broken C1-C3, C4-H5; formed N2-H5
reaction energy: +33.5 ± 0.5 kcal/mol

reactant: [NH2+]=CC[CH:1]1[CH2:2][CH2:3][CH2:4]1
product: [CH2:2]=[CH2:3].[NH2+]=CC[CH:1]=[CH2:4]
bonds: broken C1-C2, C3-C4
reaction energy: +22.5 ± 0.5 kcal/mol

reactant: [NH2+]=[CH:1][CH2:2][CH:3]1CC[CH2:4]1
product: [NH2+]=[CH:1][CH:3]1CC[CH2:4][CH2:2]1
bonds: broken C1-C2, C3-C4; formed C1-C3, C2-C4
reaction energy: -21.2 ± 0.5 kcal/mol

reactant: C1CC([CH2:2][CH:1]=[NH2+:3])C1
product: C1CC([CH3:2])C1.[CH:1]#[NH+:3]
bonds: broken C1-C2, N3-H4; formed C2-H4
reaction energy: +52.5 ± 0.5 kcal/mol


reactant: CO[C:1]C1=C([PH2:2])C1
product: CO/[CH:1]=C1/CC1=[PH:2]
bonds: broken P2-H3; formed C1-H3
reaction energy: -48.8 ± 0.5 kcal/mol

reactant: CO[C]C1=[C:1](P)[CH2:2]1
product: CO[C]C([C:1]#[PH2])=[CH2:2]
bonds: broken C1-C2
reaction energy: +24.6 ± 0.5 kcal/mol


reactant: C=C1CC[N:1]([CH2:2]C)[O:3]C1CC
product: C=C(CC/[N:1]=[CH:2]\C)C(CC)[OH:3]
bonds: broken N1-O3, C2-H4; formed O3-H4
reaction energy: -21.2 ± 0.8 kcal/mol


reactant: CC(C)C(C)(C(C)(C)[OH:1])[OH2+:2]
product: CC(C)C(C)(C(C)(C)[OH2+:1])[OH:2]
bonds: broken O2-H3; formed O1-H3
reaction energy: +1.2 ± 0.4 kcal/mol


reactant: CCCC1=CC[O:1][C:2]1(C)[OH:3]
product: CCC/C(=C/C[OH:1])[C:2](C)=[O:3]
bonds: broken O1-C2, O3-H4; formed O1-H4
reaction energy: +6.1 ± 0.4 kcal/mol

reactant: CCCC1=C[CH2:1]O[C:2]1(C)[OH:3]
product: CCCc1c[cH:1]o[c:2]1C.[OH2:3]
bonds: broken C1-H4, C2-O3; formed O3-H4
reaction energy: +0.7 ± 0.4 kcal/mol

reactant: CCCC1=CCO[C:1]1([CH3:2])[OH:3]
product: CCCC1=CCO[C:1]1=[CH2:2].[OH2:3]
bonds: broken C1-O3, C2-H4; formed O3-H4
reaction energy: +14.3 ± 0.4 kcal/mol

reactant: CC1(O)OC[CH:4]=C1[CH2:3][CH2:2][CH3:1]
product: CC1(O)OC[CH2:4]C1=[CH2:3].[CH2:1]=[CH2:2]
bonds: broken C1-H5, C2-C3; formed C4-H5
reaction energy: +29.3 ± 0.4 kcal/mol

reactant: CCC[C:1]1=[CH:2]COC1(C)[OH:3]
product: CCC[C@@:1]12[C@@](C)(OC[CH2:2]1)[O:3]2
bonds: broken O3-H4; formed C1-O3, C2-H4
reaction energy: +9.3 ± 0.4 kcal/mol

reactant: CCCC1=CCO[C:1]1([CH3:2])[OH:3]
product: CCCC1=CCO[C:1]1=[O:3].[CH4:2]
bonds: broken C1-C2, O3-H4; formed C2-H4
reaction energy: -5.8 ± 0.4 kcal/mol


reactant: [NH2+]=C(c1ccc(C(F)(F)F)cc1)[CH2:1][N+](=O)[O-:2]
product: N/C(c1ccc(C(F)(F)F)cc1)=[CH:1]\[N+](=O)[OH:2]
bonds: broken C1-H3; formed O2-H3
reaction energy: -5.5 ± 1.1 kcal/mol

reactant: [NH2+]=[C:1](c1ccc(C(F)(F)F)cc1)[CH2:2][N+](=O)[O-:3]
product: [NH2+]=[C:1](c1ccc(C(F)(F)F)cc1)[O:3][N+]([O-])=[CH2:2]
bonds: broken C1-C2; formed C1-O3
reaction energy: +7.3 ± 1.1 kcal/mol

reactant: [NH2+]=C(c1ccc(C(F)(F)F)cc1)[CH2:1][N+:2]([O-])=[O:3]
product: [NH2+]=C(c1ccc(C(F)(F)F)cc1)[CH2:1][O:3][N:2]=O
bonds: broken C1-N2; formed C1-O3
reaction energy: -8.0 ± 1.1 kcal/mol